Computed reactions and their energies (gas phase, electronic energies; reactants and products apart; ±0.03 eV)

{"reactant": "CC/C(S[SiH2]C)=C(\\C)N=O", "reactions_ev": [{"product": "CCC(=S)/C(C)=[N+](/[O-])[SiH2]C", "reaction_energy": 0.04, "type": "[1,4] shift of a group"}]}
{"reactant": "C=CC1CN=N1.C=NSC=O", "reactions_ev": [{"product": "C=CC1=NN(CNSC=O)C1", "reaction_energy": -1.16, "type": "addition"}, {"product": "C=CC1C=NN1CNSC=O", "reaction_energy": -0.87, "type": "addition"}, {"product": "C=NSC(O)C/C=C1\\CN=N1", "reaction_energy": -0.6, "type": "addition"}]}
{"reactant": "CN=C=CN=O.O=CCC[SiH3]", "reactions_ev": [{"product": "C/N=C/C=[N+](/[O-])[SiH2]CCC=O", "reaction_energy": -2.31, "type": "addition"}, {"product": "CN=C=C=NOC(O)CC[SiH3]", "reaction_energy": -0.24, "type": "addition"}, {"product": "CN/C(=C\\N=O)O/C=C\\C[SiH3]", "reaction_energy": -1.06, "type": "addition"}]}
{"reactant": "CCOC1(Cl)CN=C=C(N)O1", "reactions_ev": [{"product": "CCOC1(Cl)CN=CC(=N)O1", "reaction_energy": -2.23, "type": "[1,3] hydrogen shift"}, {"product": "CCOC1=CN=C=C(N)O1.Cl", "reaction_energy": 0.78, "type": "loss of hydrogen chloride"}, {"product": "C=NC#CN.CCOC(=O)Cl", "reaction_energy": -0.1, "type": "retro-[4+2] cycloaddition"}]}
{"reactant": "CC1(N2CC2)CO1", "reactions_ev": [{"product": "CC(C[O-])=[N+]1CC1", "reaction_energy": 1.63, "type": "ring opening"}, {"product": "C=[N+]([CH2-])C1(C)CO1", "reaction_energy": 1.17, "type": "ring opening"}, {"product": "C=C(CO)N1CC1", "reaction_energy": -0.24}, {"product": "C/C=N/C1(C)CO1", "reaction_energy": -0.83}, {"product": "CCC(=O)N1CC1", "reaction_energy": -1.29}, {"product": "[CH2-]C1([NH+]2CC2)CO1", "reaction_energy": 3.33, "type": "[1,3] hydrogen shift"}]}
{"reactant": "CSCO/C=C/S(C)=O", "reactions_ev": [{"product": "CSCO/C=[C-]/[S+](C)O", "reaction_energy": 1.56, "type": "[1,3] hydrogen shift"}, {"product": "[CH2-][S+](O)/C=C/OCSC", "reaction_energy": 1.28, "type": "[1,3] hydrogen shift"}, {"product": "CSC1OC1[CH-][S+](C)O", "reaction_energy": 1.22}, {"product": "C=S.CC(C=O)S(C)=O", "reaction_energy": 0.37}, {"product": "CS(=O)CC1CSCO1", "reaction_energy": -0.81}]}
{"reactant": "NC[Si](O)(/C=N/O)CO", "reactions_ev": [{"product": "N#C[Si](O)(CN)CO.O", "reaction_energy": -1.67, "type": "loss of water"}]}
{"reactant": "CC#CB/C(C)=N\\C", "reactions_ev": [{"product": "C=C=C=[BH-]/C(C)=[NH+]\\C", "reaction_energy": 0.48, "type": "[1,6] hydrogen shift"}, {"product": "C=C(BC#CC)NC", "reaction_energy": -0.03, "type": "[1,3] hydrogen shift"}]}